Loss of ammonia, calculated (electronic energies, gas phase; closed-shell steps only; ±0.6 kcal/mol)

(barrier; kcal/mol)
- C[C@@H](CN)[C@@H](C)CCl → C=C(C)C(C)CCl.N: 73.6
- COCC1(N)CCC1=O → COCC1=CCC1=O.N: 75.2
- C=C([SiH3])NC(C)(N)O → C=C([SiH3])NC(C)=O.N: 37.9
- C/N=C1/CN(N)CC1=S → C/N=C1/C=NCC1=S.N: 63.0
- C=C(O)C(N)(N)N → C=C(O)C(=N)N.N: 59.1
- CC1(N)C=CNO1 → Cc1ccno1.N: 39.2